Lowest calculated barriers found (gas phase, electronic energies; reactants and products apart; closed-shell steps only)

From CC1=CN=C(S)CC1C
  C[C@H]1C=C(S)N=C[C@H]1C   Ea = 196 ± 3 kJ/mol   ΔE +33 ± 3 kJ/mol
  C[C@H]1C=N[C@]2(S)C[C@]12C   Ea = 265 ± 3 kJ/mol   ΔE +67 ± 3 kJ/mol
  CC1=CCC(C)(S)N=C1   Ea = 267 ± 3 kJ/mol   ΔE +20 ± 3 kJ/mol
  C/C(=C/N=C=S)C(C)C   Ea = 323 ± 3 kJ/mol   ΔE +9 ± 3 kJ/mol

From C=C(N)S/C(C)=N\[SiH3]
  C/C(CC(N)=S)=N/[SiH3]   Ea = 142 ± 2 kJ/mol   ΔE -59 ± 2 kJ/mol
  C=C=N[SiH3].CC(N)=S   Ea = 180 ± 2 kJ/mol   ΔE +52 ± 2 kJ/mol
  C=C(N)SC(=C)N[SiH3]   Ea = 270 ± 2 kJ/mol   ΔE +11 ± 2 kJ/mol

From CC(C=C=O)OCO
  C/C=C/C=O.O=CO   Ea = 186 ± 1 kJ/mol   ΔE -55 ± 1 kJ/mol
  CC1CC(=O)OCO1   Ea = 186 ± 1 kJ/mol   ΔE -125 ± 1 kJ/mol
  C=O.CC(O)C=C=O   Ea = 198 ± 1 kJ/mol   ΔE +66 ± 1 kJ/mol
  C[C@H]1C=C(O)[C@H](O)O1   Ea = 324 ± 1 kJ/mol   ΔE -60 ± 1 kJ/mol

From C=C(C)C1=C([O-])OC(=O)C1N
  C=C(C)/C(=C/C(N)=O)C(=O)[O-]   Ea = 165 ± 3 kJ/mol   ΔE -38 ± 3 kJ/mol

From C=C(S)C(SC)[BH-]1C[NH2+]1
  CSC1[BH-]2C[NH+]2CC1S   Ea = 360 ± 3 kJ/mol   ΔE -21 ± 3 kJ/mol

From CC(C)C(C)(C)C(C)ON
  C=CC(C)(C)C(C)C.NO   Ea = 285 ± 3 kJ/mol   ΔE +72 ± 3 kJ/mol
  CC(=O)C(C)(C)C(C)C.N   Ea = 336 ± 3 kJ/mol   ΔE -161 ± 3 kJ/mol
  C=C(C)C(C)ON.CCC   Ea = 461 ± 3 kJ/mol   ΔE +84 ± 3 kJ/mol

From C=C1C=CNC1.O=C(F)C1=COO1
  C=C1C=C[NH+](O/C(=C\[O-])C(=O)F)C1   Ea = 7 ± 4 kJ/mol   ΔE -181 ± 4 kJ/mol
  [O-]/C(F)=C1/OOC1CC1=CC=[NH+]C1   Ea = 59 ± 4 kJ/mol   ΔE +50 ± 9 kJ/mol
  [O-]/C(F)=C1\OOC1CC1=CC=[NH+]C1   Ea = 62 ± 4 kJ/mol   ΔE +51 ± 9 kJ/mol
  C=C1CN=C[C@H]1[C@@](O)(F)C1=COO1   Ea = 146 ± 4 kJ/mol   ΔE -32 ± 4 kJ/mol
  F[C@]1(C2=COO2)OCC2=C[C@@H]1NC2   Ea = 224 ± 4 kJ/mol   ΔE +189 ± 4 kJ/mol

From CN/C(=C\N)P(CN)C(=O)Cl
  C/N=C1/[C@H](N)[C@@](O)(Cl)P1CN   Ea = 234 ± 3 kJ/mol   ΔE +47 ± 3 kJ/mol
  CN[C@H]1[C@H](N)NCP1C(=O)Cl   Ea = 271 ± 4 kJ/mol   ΔE -22 ± 3 kJ/mol
  CN[C@]1(C=N)P(CN)[C@]1(O)Cl   Ea = 272 ± 3 kJ/mol   ΔE +116 ± 3 kJ/mol
  C/N=C(/C=[NH2+])[P-]CN.O=CCl   Ea = 279 ± 3 kJ/mol   ΔE +198 ± 9 kJ/mol
  C.N=CC(=N)P(CN)C(=O)Cl   Ea = 297 ± 9 kJ/mol   ΔE +67 ± 3 kJ/mol